Isomers by computed energy, kJ/mol (gas phase, electronic energies; best shapes found)

C=C(CC=S)C(=O)C=O  0
CC(=C=O)/C=C/OC=S  26 ± 3
C=C1CC(OC=S)C1=O  26 ± 3
C=CCC(=C=O)OC=S  90 ± 3
O=C1C2=CC1OCSC2  110 ± 3
C1C2=C3OS[C@@H](C2)O[C@@H]13  272 ± 3

CC(=O)C1(O)CCCNC1  0
CNCCCC(=O)C(C)=O  50 ± 3
CCCNCC(=O)C(C)=O  61 ± 3
C=NCCCC(O)C(C)=O  82 ± 3

COC(=C=S)SC  0
C=[S+]/C(=C/[S-])OC  64 ± 9
C=[O+]/C(=C/[S-])SC  113 ± 9

C=c1c[nH+][c-]cc1=C=O  0
C=C1C(=C=O)C=C2NC12  71 ± 3
C[C@@]12C(=C=O)[C@@H]1C1=N[C@H]12  241 ± 3

C/C=C/C(C)=C=C(C)S  0
C=C=C(/C=C/C)C(C)S  18 ± 3
C/C(S)=C1\[C@@H]2[C@H](C)[C@@]12C  83 ± 3
C=C[C@@H]1C(C)=C1[C@H](C)S  87 ± 3

O/N=C1/C=C(F)CO1  0
C/C(F)=C\C(=O)N=O  62 ± 9
O=NC1(F)C=CCO1  66 ± 9
O=NC1=CC(F)CO1  86 ± 9
O=NC(=O)[C@@H]1C[C@@H]1F  127 ± 9
F[C@@H]1COC2=NO[C@H]21  161 ± 9

C=C1S[C@H]1[C@H](C)NC  0
CNC(C)C=C=CS  41 ± 2
C#C[C@@H](S)[C@H](C)NC  52 ± 2
CNC1CC[C-]2[SH+]C21  161 ± 2
CC1C2[SH+][C-]2CN1C  163 ± 2

OC1=NCC=[NH+][N-]1  0
O=C1NNC2CN12  3 ± 2
OC1=NNC2CN12  40 ± 2

C=C1C=CC(C)(N)O1  0
CC(=N)/C=C\C(C)=O  23 ± 2
C=C(O)/C=C\C(C)=N  31 ± 2
C=C1C[C@@H]2N[C@]2(C)O1  79 ± 2
C=C([O-])/C=C\C(C)=[NH2+]  166 ± 2

C=C(OC)C(N)(F)S  0
CO[C@@]1(C)S[C@@]1(N)F  1 ± 2
C=C(OC)C([NH3+])(F)[S-]  86 ± 2